Lowest calculated barriers found (electronic energies, gas phase; relative to separate molecules; from a machine-learned potential, ±0.6 kcal/mol)

reaction, barrier, reaction energy (kcal/mol)
C#CC(=C)O.NCC[SiH3]>>C=C=C(O)C[SiH2]CCN  33.4  -32.7
C#CC(=C)O.NCC[SiH3]>>CC(O)=C=C[SiH2]CCN  42.8  -33.7